Calculated relative energies of isomers, kcal/mol (electronic energies, gas phase; best shapes found; ±0.5 kcal/mol)

CB1NCCCN1 < C=CCNB(C)N < C=CNB(C)NC < C=NB(C)NCC < CBNCCC=N < C[BH-]1NCCC=[NH+]1
0.0, 13.7, 16.2, 26.2, 43.8, 45.5

---

CNCC(=O)C#N < CN(C#N)CC=O < CN1CC(=O)C1=N
0.0, 2.9, 4.3